Lowest calculated barriers found (electronic energies, gas phase; reactants and products apart; closed-shell steps only)

# C=C(C)C(CO)CCC

| product | reaction energy (kcal/mol) | barrier (kcal/mol) | kind |
|---|---|---|---|
| CCCC1COC1(C)C | 3.8 ± 0.4 | 65.2 ± 0.4 |  |
| C=C(C)C(=C)CCC.O | 7.6 ± 0.4 | 74.3 ± 0.4 | loss of water |
| C=C(C)CCCC.C=O | 19.2 ± 0.4 | 91.7 ± 0.4 | loss of formaldehyde |
| CC1(C)CCCC1CO | -14.8 ± 0.4 | 93.7 ± 0.4 |  |

# CC(C)CC(CO)C(F)F

| product | reaction energy (kcal/mol) | barrier (kcal/mol) | kind |
|---|---|---|---|
| CC(C)C/C(=C\F)CO.F | 19.3 ± 0.7 | 68.1 ± 0.7 | loss of hydrogen fluoride |
| C=C(CC(C)C)C(F)F.O | 11.2 ± 0.7 | 68.7 ± 0.7 | loss of water |
| C=O.CC(C)CCC(F)F | 17.2 ± 0.7 | 94.3 ± 0.7 | loss of formaldehyde |
| C[C@@H]1CC[C@H](C(F)F)C1.O | -6.4 ± 0.7 | 108.5 ± 0.7 | loss of water |

# CC(C)SCCN(C)O

| product | reaction energy (kcal/mol) | barrier (kcal/mol) | kind |
|---|---|---|---|
| C/N=C/CSC(C)C.O | -25.9 ± 0.7 | 61.6 ± 0.6 | loss of water |
| CCSC(C)C.CN=O | 22.0 ± 0.6 | 110.0 ± 0.6 |  |

# C#CC(C)C1(C)CC1

| product | reaction energy (kcal/mol) | barrier (kcal/mol) | kind |
|---|---|---|---|
| C=C(C)CC=C=CC | -7.9 ± 0.3 | 61.8 ± 0.4 |  |
| C=C1CC1.C=C=CC | 36.5 ± 0.3 | 69.5 ± 0.3 |  |
| C=C=CC.CC1=CC1 | 47.9 ± 0.3 | 71.9 ± 0.3 |  |
| C#C/C(C)=C(/C)CC | -10.3 ± 0.3 | 79.1 ± 2.0 |  |
| C#C/C(C)=C(\C)CC | -10.4 ± 0.3 | 89.0 ± 0.3 |  |
| C=C1[C@@H](C)[C@@]2(C)C[C@@H]12 | -8.2 ± 0.3 | 94.5 ± 2.0 |  |
| C=C1CC1C1(C)CC1 | 5.7 ± 0.3 | 103.7 ± 0.3 |  |

# C[BH2-][NH2+]Cc1ccc(C(F)(F)F)cc1

| product | reaction energy (kcal/mol) | barrier (kcal/mol) | kind |
|---|---|---|---|
| CBNCc1ccc(C(F)(F)F)cc1.[H][H] | -2.6 ± 1.0 | 39.6 ± 1.0 | loss of hydrogen |
| BNCc1ccc(C(F)(F)F)cc1.C | -8.1 ± 1.0 | 46.0 ± 1.0 | loss of methane |
| C=[NH+][BH2-]C.FC(F)(F)c1ccccc1 | 23.9 ± 1.0 | 100.9 ± 1.1 |  |

# FC(=S)N1C=C1.O=C1OC[SiH2]1

| product | reaction energy (kcal/mol) | barrier (kcal/mol) | kind |
|---|---|---|---|
| O=C1OC[SiH2][N+]2(C(F)=S)[CH-]C12 | -32.9 ± 0.8 | 13.3 ± 0.8 |  |
| O=C1OCC2[CH-][N+]2(C(F)=S)[SiH2]1 | -35.1 ± 0.8 | 23.7 ± 0.8 |  |
| FC(S)(OC1=[SiH]CO1)N1C=C1 | 27.5 ± 0.8 | 41.6 ± 0.8 | addition |

# C=C1COCC1CC

| product | reaction energy (kcal/mol) | barrier (kcal/mol) | kind |
|---|---|---|---|
| C=C.CC1=CCOC1 | 23.8 ± 0.3 | 58.1 ± 0.3 | loss of ethylene |
| C=C(C)C(C=O)CC | -4.7 ± 0.3 | 73.9 ± 2.0 |  |
| CC[C@@]12COC[C@@H]1C2 | 3.4 ± 0.3 | 89.0 ± 2.1 |  |

# CC(C)C(C)(Cl)CN=O

| product | reaction energy (kcal/mol) | barrier (kcal/mol) | kind |
|---|---|---|---|
| C/C(=C\N=O)C(C)C.Cl | 13.3 ± 0.6 | 48.8 ± 0.6 | loss of hydrogen chloride |
| C=C(Cl)C(C)C.C=NO | 11.1 ± 0.6 | 51.6 ± 0.6 |  |
| C=C(CN=O)C(C)C.Cl | 20.0 ± 0.6 | 52.5 ± 0.6 | loss of hydrogen chloride |
| CC(C)=C(C)CN=O.Cl | 17.8 ± 0.6 | 53.5 ± 0.6 | loss of hydrogen chloride |
| CC(C)C(C)(Cl)/C=N/O | -15.5 ± 0.6 | 60.6 ± 0.6 | [1,3] hydrogen shift |
| C[C@@H]1CN(O)C[C@@]1(C)Cl | -15.2 ± 0.6 | 86.4 ± 0.7 |  |